Lowest calculated barriers found (gas phase, no zero-point energy; reactants and products apart; machine-learned potential)

Reactions of C/C=C(/O)C(C)=N
1. C=C/C(O)=C(/C)N; barrier 2.11 ± 0.02 eV, energy change +0.31 ± 0.02 eV  ([1,5] hydrogen shift)
2. CC1=C(O)C(C)N1; barrier 2.62 ± 0.02 eV, energy change +0.97 ± 0.02 eV  (ring closure (ring of 4))
3. C=C(N)/C(O)=C\C; barrier 3.01 ± 0.02 eV, energy change +0.27 ± 0.02 eV  ([1,3] hydrogen shift)
4. CCC1(O)N=C1C; barrier 3.09 ± 0.09 eV, energy change +0.89 ± 0.02 eV
5. CC#CC(C)=N.O; barrier 3.60 ± 0.02 eV, energy change +1.21 ± 0.02 eV  (loss of water)

---

Reactions of C=C(NCC)OC(C)Br
1. Br.C=COC(=C)NCC; barrier 1.77 ± 0.03 eV, energy change +1.06 ± 0.03 eV  (loss of hydrogen bromide)
2. C=CBr.CCNC(C)=O; barrier 2.01 ± 0.03 eV, energy change -0.17 ± 0.03 eV
3. CC/N=C(/C)OC(C)Br; barrier 2.46 ± 0.03 eV, energy change -0.33 ± 0.03 eV  ([1,3] hydrogen shift)
4. CCNC(=O)CC(C)Br; barrier 2.99 ± 0.09 eV, energy change -1.44 ± 0.03 eV  ([1,3] shift of a group)
5. C=C(O)NCC.C=CBr; barrier 3.15 ± 0.03 eV, energy change +0.95 ± 0.03 eV
6. C.C=NC(=C)OC(C)Br; barrier 3.94 ± 0.09 eV, energy change +0.85 ± 0.03 eV  (loss of methane)

---

Reactions of BOC(C)=O.C1C2CN1NP2
1. BOC(C)(O)N1PC2CN1C2; barrier 1.44 ± 0.03 eV, energy change -0.23 ± 0.03 eV  (addition)
2. BOP1NN2CC1C2.CC=O; barrier 2.04 ± 0.03 eV, energy change -0.42 ± 0.03 eV

---

Reactions of CCN/C=C/CCO
1. C=CCNCC.C=O; barrier 2.26 ± 0.02 eV, energy change +1.12 ± 0.02 eV  (loss of formaldehyde)
2. CC/N=C/CCCO; barrier 2.82 ± 0.02 eV, energy change -0.26 ± 0.02 eV  ([1,3] hydrogen shift)
3. C/C=C/NCC.C=O; barrier 4.01 ± 0.03 eV, energy change +0.82 ± 0.02 eV  (loss of formaldehyde)

---

Reactions of C1=CC=CC=CN=1
1. C1=CC2=NC2C=C1; barrier 0.48 ± 0.02 eV, energy change +0.20 ± 0.02 eV  (ring closure (ring of 3))
2. C1=CC2C=C2N=C1; barrier 0.88 ± 0.02 eV, energy change +0.77 ± 0.02 eV  (ring closure (ring of 3))
3. C1=CC2C=CC2=N1; barrier 1.81 ± 0.02 eV, energy change +0.36 ± 0.02 eV  (ring closure (ring of 4))
4. C1#CN=CCC=C1; barrier 2.88 ± 0.02 eV, energy change +1.21 ± 0.02 eV  ([1,5] hydrogen shift)

---

Reactions of CN/N=C(/CO)CF
1. C=C(CO)/N=N/C.F; barrier 1.45 ± 0.03 eV, energy change +0.37 ± 0.02 eV  (loss of hydrogen fluoride)
2. CNN/C(=C/O)CF; barrier 2.86 ± 0.03 eV, energy change +0.39 ± 0.02 eV  ([1,3] hydrogen shift)
3. C/N=[NH+]/[C-](CO)CF; barrier 3.05 ± 0.03 eV, energy change +0.94 ± 0.02 eV  ([1,2] hydrogen shift)
4. C=O.CN/N=C\CF; barrier 4.25 ± 0.02 eV, energy change +0.97 ± 0.02 eV  (loss of formaldehyde)